Loss of methanol: 12 computed examples (gas phase, electronic energies; products apart; closed-shell steps only)

reaction energy, barrier in kcal/mol
- COC(S)CC(N)=O → CO.NC(=O)CC=S: +19.1 ± 0.6, 37.0 ± 0.6
- COC(O)(OC)OC → CO.COC(=O)OC: -3.4 ± 0.3, 37.5 ± 0.3
- C/C=C/[C@H](S)[C@@H](O)OC → C/C=C/C(S)C=O.CO: +15.9 ± 0.6, 45.7 ± 0.6
- CO[C@](C)(O)[C@@H](C)ON → CC(=O)C(C)ON.CO: +12.4 ± 0.6, 45.8 ± 0.6
- CCC(CO)NCOC → C=NC(CC)CO.CO: +15.4 ± 0.6, 58.7 ± 0.6
- CON(C)CC(C)(C)O → C/N=C/C(C)(C)O.CO: -19.9 ± 0.6, 59.6 ± 0.6
- CONCCN → CO.N=CCN: -20.2 ± 0.4, 60.2 ± 0.5
- CON(C)CC(C)(C)O → C=NCC(C)(C)O.CO: -16.3 ± 0.7, 60.5 ± 0.6
- CONC(C)/C(S)=C/N → CC(=N)/C(S)=C/N.CO: -26.8 ± 0.6, 64.8 ± 0.6
- CC[C@](C)(OC)[C@H](S)CS → C/C=C(/C)C(S)CS.CO: +16.6 ± 0.7, 67.0 ± 0.7
- CCC(C)CCOC → C=CC(C)CC.CO: +15.3 ± 0.3, 70.8 ± 0.3
- COC(C)C(=S)Br → C=CC(=S)Br.CO: +16.6 ± 0.5, 73.2 ± 0.5